Calculated reactions, lowest barriers found (gas phase, no zero-point energy; reactants and products apart; closed-shell steps only; machine-learned potential)

product, reaction energy, barrier (kcal/mol)

From COC(C#N)CO
C=O.COC=C=N	50 ± 1	57 ± 1
C=O.N=C=CCO	34 ± 1	63 ± 1
C=C(C#N)OC.O	8 ± 1	69 ± 1
CO.N#C/C=C/O	9 ± 1	77 ± 1
COC1COC1=N	12 ± 1	79 ± 1

From CP(C)C/C=N/O
C=CNO.C=PC	44 ± 1	49 ± 1
CP(C)CC#N.O	-34 ± 1	60 ± 1
CP(C)/C=C\NO	12 ± 1	66 ± 1
CP(C)CCN=O	17 ± 1	77 ± 1

From C/C(CCO)=N/O
C=C(C)NO.C=O	34 ± 1	51 ± 1
C=C/C(C)=N\O.O	11 ± 1	62 ± 1
C=C(CCO)NO	15 ± 1	69 ± 1
CC#[N+][O-].CCO	33 ± 1	78 ± 1
C=C(C)N=O.CO	41 ± 1	82 ± 1
C=O.CC(C)=NO	19 ± 1	93 ± 1

From N#C/C(CCC(=O)O)=N\O
N#CC1=[N+]([O-])C(O)(O)CC1	11 ± 1	29 ± 1
CC/C(C#N)=N/O.O=C=O	-5 ± 1	76 ± 1

From C=N/C=N/CN.N[C@H]1CC[C@@H]1O
C=N[C@@H](NCN)O[C@H]1CC[C@@H]1N	-16 ± 1	36 ± 1

From NSC(=O)C(=O)CP
NS.O=C1CPC1=O	32 ± 1	57 ± 1
NSC1OPCC1=O	-8 ± 1	62 ± 1
NSC(=O)/C(O)=C/P	4 ± 1	72 ± 1

From C/C(C=O)=N\O
C/C(=C\[O-])[NH+]=O	9 ± 1	57 ± 1
C[C]NO.[C-]#[O+]	46 ± 1	72 ± 1

From C/C(=N/O)c1ccco1
C/C(N=O)=C1/CC=CO1	27 ± 1	43 ± 1
C/C(=[NH+]/[O-])c1ccco1	8 ± 1	55 ± 1
C/C(C=C=CC=O)=N/O	29 ± 1	89 ± 1

From C/N=C1\CNO1.ClCSC1=CNO1
CN[C@]1([C@]2(SCCl)C=NO2)CNO1	-24 ± 1	21 ± 1

From C1CS[SiH2]1.C1O[C@H]2N[C@H]2S1
C1O[C@@H](N[Si@H]2CCS2)CS1	-66 ± 1	35 ± 1
C1OC[C@@H](N[Si@H]2CCS2)S1	-62 ± 1	36 ± 1
C1C[C@H]2SCO[C@H]2N[SiH2]S1	-63 ± 1	37 ± 1
C1C[C@@H]2OCS[C@@H]2N[SiH2]S1	-63 ± 1	42 ± 1
C1C[C@H]2OCS[C@@H]2N[SiH2]S1	-65 ± 1	42 ± 1

From CB(SC(C)C)/C(C=N)=N\S
CB(S)SC(C)C.N#CC=N	-13 ± 1	40 ± 1
C[B-]1=C(C=N)[NH+](S)C(C)(C)S1	9 ± 1	66 ± 1

From CC/C(=C/CO)PC
C=C/C(CC)=P/C.O	6 ± 1	50 ± 1
CC[C@H]1[C@H](CO)P1C	-4 ± 1	52 ± 2
C=C/C(CC)=P\C.O	7 ± 1	59 ± 1
CC/C(CCO)=P/C	-3 ± 1	61 ± 1
CC[C@H](PC)[C@H]1CO1	12 ± 1	72 ± 1
C=C=C(CC)PC.O	20 ± 1	78 ± 1